Calculated reactions (electronic energies, gas phase; relative to separate molecules; closed-shell steps only)

Reactions of C#C/C(C)=C\[SiH3]
1. C=C=C(C)C=[SiH2]; barrier 39.0 ± 0.4 kcal/mol  ([1,5] hydrogen shift)
2. CC1=C=C[SiH2]C1; barrier 66.0 ± 0.5 kcal/mol
3. CC1(C=[SiH2])C=C1; barrier 66.1 ± 2.0 kcal/mol


Reactions of C/C=C\c1ccccc1.CS
1. CSC(C)Cc1ccccc1; barrier 51.5 ± 0.8 kcal/mol  (addition)


Reactions of C=C/C=C\O.C=P
1. OC1C=CCPC1; barrier 10.3 ± 0.5 kcal/mol  ([4+2] cycloaddition)
2. C=CC(C=O)PC; barrier 12.9 ± 0.6 kcal/mol  (addition)
3. C=CC(C=O)CP; barrier 20.3 ± 0.5 kcal/mol  (addition)
4. C=C=CC(O)PC; barrier 28.5 ± 0.5 kcal/mol  (addition)


Reactions of C/C=C/c1ccc(OC)cc1
1. COC1=C[C@H]2C(=C[C@@H]2C)C=C1; barrier 62.2 ± 0.5 kcal/mol  (ring closure (ring of 4))
2. C=C/C=C1\C=CC(OC)=CC1; barrier 96.9 ± 0.4 kcal/mol  ([1,5] hydrogen shift)
3. C/C=C/c1ccccc1.C=O; barrier 108.3 ± 0.5 kcal/mol  (loss of formaldehyde)


Reactions of C=C/C=C/OC.C=C/C=C/SC
1. C=C[C@H]1[C@H](OC)CC=C[C@@H]1SC; barrier 26.3 ± 0.8 kcal/mol  ([4+2] cycloaddition)
2. CO[C@H]1C=CC[C@H](/C=C/SC)C1; barrier 28.5 ± 0.8 kcal/mol  ([4+2] cycloaddition)
3. C=C[C@H]1[C@H](OC)CC=C[C@H]1SC; barrier 29.1 ± 0.8 kcal/mol  ([4+2] cycloaddition)
4. C=C[C@H]1CC=C[C@@H](SC)[C@@H]1OC; barrier 30.3 ± 0.9 kcal/mol  ([4+2] cycloaddition)


Reactions of C=CC.CN=[N+]=[N-]
1. CC1CN=NN1C; barrier 19.3 ± 0.5 kcal/mol  ([3+2] cycloaddition)
2. CC1CN(C)N=N1; barrier 19.4 ± 0.5 kcal/mol  ([3+2] cycloaddition)
3. CC1CN1C.N#N; barrier 42.2 ± 0.5 kcal/mol
4. C/N=N\N1CC1C; barrier 45.4 ± 0.5 kcal/mol  ([2+1] cycloaddition)


Reactions of C#N.C=C/C=C\CN
1. NCC1C=CCC=N1; barrier 32.4 ± 0.6 kcal/mol  ([4+2] cycloaddition)
2. NCC1C=CCN=C1; barrier 33.5 ± 0.6 kcal/mol  ([4+2] cycloaddition)
3. C/C=C\C(C#N)CN; barrier 35.8 ± 0.6 kcal/mol  (addition)


Reactions of C/C=C\O
1. CCC=O; barrier 66.1 ± 0.2 kcal/mol  ([1,3] hydrogen shift)
2. C#CC.O; barrier 106.5 ± 0.2 kcal/mol  (loss of water)


Reactions of CC(F)(Cl)Br
1. Br.C=C(F)Cl; barrier 54.9 ± 0.3 kcal/mol  (loss of hydrogen bromide)
2. C=C(F)Br.Cl; barrier 60.5 ± 0.4 kcal/mol  (loss of hydrogen chloride)
3. C=C(Cl)Br.F; barrier 69.6 ± 0.3 kcal/mol  (loss of hydrogen fluoride)
4. FC(Cl)CBr; barrier 79.7 ± 0.4 kcal/mol
5. FC(Br)CCl; barrier 85.5 ± 0.4 kcal/mol
6. FCC(Cl)Br; barrier 101.7 ± 0.4 kcal/mol


Reactions of C=C(Br)C#CS.COSC(O)P
1. C=C(Br)C=C=S.COSC(O)P; barrier 25.5 ± 0.8 kcal/mol  (hydrogen shift, carried by another molecule)
2. COSC(O)PCC(Br)=C=CS; barrier 38.8 ± 2.2 kcal/mol  (addition)
3. C=C(Br)/C(=C\S)OC(P)SOC; barrier 45.4 ± 0.8 kcal/mol  (addition)
4. COSC(P)OC(S)=C=C(C)Br; barrier 58.4 ± 0.8 kcal/mol  (addition)


Reactions of CN1[C@H]2C[C@]1(Cl)[C@@H](Cl)O2
1. C=COC(Cl)/C(Cl)=N\C; barrier 57.2 ± 2.1 kcal/mol
2. CN1[C]O[C@H](Cl)[C@]1(C)Cl; barrier 68.7 ± 0.6 kcal/mol


Reactions of CNC(C)(C=O)C(=N)CO
1. CN[C@]1(C)C(=N)CO[C@@H]1O; barrier 39.3 ± 0.7 kcal/mol
2. C/C(C=O)=C(\N)CO.C=N; barrier 54.9 ± 0.7 kcal/mol
3. C=O.CN/C(C)=C/O.[C-]#[NH+]; barrier 68.9 ± 0.7 kcal/mol
4. C/N=C(/C)C(=N)CO.[C-]#[O+].[H][H]; barrier 71.8 ± 0.7 kcal/mol